Computed reactions, easiest found (gas phase, no zero-point energy; products apart, ions in contact; closed-shell steps only)

Reactant: C[S+](/C=C/CCl)O[B-](F)(F)F
Product: C[S+]([CH-]C(F)CCl)OB(F)F
Barrier: 180 ± 3 kJ/mol
Reaction energy: 136 ± 3 kJ/mol

Reactant: CC(=[NH2+])[SiH3]
Product: C=C([NH3+])[SiH3]
Barrier: 339 ± 1 kJ/mol
Reaction energy: 58 ± 1 kJ/mol

Reactant: CC(=[NH2+])[SiH3]
Product: C/C=[NH+]/[SiH3]
Barrier: 345 ± 1 kJ/mol
Reaction energy: -50 ± 1 kJ/mol

Reactant: CC(=[NH2+])[SiH3]
Product: CC([NH3+])=[SiH2]
Barrier: 358 ± 2 kJ/mol
Reaction energy: 116 ± 1 kJ/mol

Reactant: CC(=[NH2+])[SiH3]
Product: C.[NH+]#C[SiH3]
Barrier: 447 ± 8 kJ/mol
Reaction energy: 129 ± 1 kJ/mol

Reactant: CCC(C)(CNC)C(C)=O
Product: C=C.CNC/C(C)=C(/C)O
Barrier: 264 ± 3 kJ/mol
Reaction energy: 138 ± 3 kJ/mol

Reactant: CCC(C)(CNC)C(C)=O
Product: C=C(O)C(C)(CC)CNC
Barrier: 299 ± 3 kJ/mol
Reaction energy: 53 ± 3 kJ/mol

Reactant: CCC(C)(CNC)C(C)=O
Product: C=C(CC)CNC.CC=O
Barrier: 384 ± 3 kJ/mol
Reaction energy: 126 ± 3 kJ/mol

Reactant: CCC(C)(CNC)C(C)=O
Product: C=NC.CCC(C)C(C)=O
Barrier: 439 ± 3 kJ/mol
Reaction energy: 81 ± 3 kJ/mol